Calculated start, saddle point and product (gas phase, no zero-point energy; ±1 kcal/mol)

COC(=O)C=C=Cc1ccc(Cl)cc1 → CO/C(O)=C/C#Cc1ccc(Cl)cc1 ([1,5] hydrogen shift)

Reactant (Å):
C -0.13 1.58 0.06
C -0.03 0.93 -1.07
C 0.08 0.26 -2.19
C -0.65 1.02 1.32
C -0.72 1.82 2.45
C -1.20 1.32 3.66
C -1.61 -0.00 3.72
Cl -2.21 -0.64 5.21
C -1.55 -0.82 2.60
C -1.07 -0.31 1.41
C 1.32 -0.49 -2.51
O 2.31 -0.54 -1.83
O 1.18 -1.13 -3.68
C 2.33 -1.89 -4.07
H 0.20 2.62 0.08
H -0.72 0.24 -2.92
H -0.39 2.85 2.40
H -1.25 1.95 4.54
H -1.88 -1.85 2.67
H -1.01 -0.95 0.53
H 2.07 -2.34 -5.02
H 2.56 -2.64 -3.33
H 3.19 -1.23 -4.19

Transition state (Å), 52 kcal/mol above it:
C -0.53 0.97 -0.19
C -0.95 0.75 -1.37
C -0.56 0.30 -2.60
C -0.82 0.55 1.18
C -0.55 1.40 2.25
C -0.82 1.00 3.55
C -1.34 -0.27 3.78
Cl -1.67 -0.78 5.40
C -1.60 -1.14 2.73
C -1.34 -0.72 1.43
C 0.80 -0.13 -2.52
O 1.48 -0.02 -1.47
O 1.36 -0.51 -3.66
C 2.75 -0.82 -3.60
H 0.69 0.76 -0.70
H -0.99 0.57 -3.55
H -0.14 2.38 2.06
H -0.63 1.66 4.39
H -2.00 -2.12 2.93
H -1.54 -1.38 0.60
H 3.01 -1.18 -4.58
H 2.94 -1.58 -2.85
H 3.33 0.07 -3.35

Product (Å), at 20 kcal/mol:
C -0.77 0.21 0.02
C -0.44 0.29 -1.14
C 0.02 0.36 -2.48
C -1.18 0.09 1.39
C -0.94 1.12 2.30
C -1.33 1.00 3.63
C -1.97 -0.17 4.04
Cl -2.45 -0.33 5.70
C -2.23 -1.20 3.15
C -1.83 -1.07 1.83
C 1.32 0.07 -2.74
O 2.21 -0.27 -1.80
O 1.80 0.10 -3.98
C 3.20 -0.12 -4.14
H 1.75 -0.26 -0.95
H -0.63 0.63 -3.29
H -0.45 2.02 1.96
H -1.15 1.79 4.34
H -2.72 -2.10 3.50
H -2.02 -1.87 1.13
H 3.38 -0.04 -5.21
H 3.48 -1.12 -3.80
H 3.78 0.63 -3.61

Changing bonds at start, saddle and product (Å; atoms numbered as listed): C1–H15 1.08, 1.34, 2.73; O12–H15 4.26, 1.36, 0.97


CC(C)(C)C=C=CBr → CC1(C)CC1/C=C/Br

Reactant (Å):
C -0.97 0.27 -0.58
C -1.22 -0.81 -1.27
C -1.42 -1.88 -1.97
C 0.18 0.45 0.38
C -0.40 0.79 1.76
C 1.03 -0.81 0.47
C 1.03 1.62 -0.11
Br -0.63 -2.12 -3.69
H -1.64 1.12 -0.69
H -2.04 -2.71 -1.67
H 0.41 0.96 2.47
H -1.00 1.70 1.72
H -1.02 -0.02 2.13
H 0.44 -1.65 0.83
H 1.42 -1.08 -0.52
H 1.87 -0.65 1.14
H 1.47 1.40 -1.09
H 1.84 1.82 0.59
H 0.44 2.53 -0.20

Transition state (Å), 58 kcal/mol above it:
C -0.85 0.14 -0.51
C -0.58 -0.92 -1.29
C -1.30 -1.66 -2.21
C 0.21 0.46 0.51
C -0.45 0.71 1.87
C 1.09 -0.75 0.55
C 0.99 1.70 0.08
Br -0.49 -2.20 -3.81
H -1.75 0.75 -0.60
H -2.25 -2.13 -2.02
H 0.30 0.96 2.62
H -1.15 1.53 1.81
H -0.99 -0.18 2.21
H 0.77 -1.60 1.15
H 0.51 -1.26 -0.93
H 2.16 -0.65 0.39
H 1.47 1.53 -0.89
H 1.76 1.93 0.81
H 0.33 2.56 -0.02

Product (Å), at -6 kcal/mol:
C -0.41 -0.66 -0.11
C -0.11 -0.79 -1.55
C -1.02 -1.19 -2.43
C 0.19 0.44 0.73
C -0.71 1.02 1.80
C 0.66 -0.97 0.92
C 1.13 1.45 0.11
Br -0.64 -1.38 -4.27
H -1.42 -0.94 0.16
H -2.04 -1.43 -2.18
H -0.12 1.45 2.61
H -1.34 1.81 1.38
H -1.36 0.26 2.22
H 0.35 -1.50 1.81
H 0.90 -0.58 -1.89
H 1.63 -1.23 0.54
H 1.81 0.99 -0.60
H 1.73 1.92 0.88
H 0.57 2.23 -0.41

Changing bonds at start, saddle and product (Å; atoms numbered as listed): C6–H15 1.09, 1.67, 2.84; C1–C6 2.50, 2.39, 1.52; C2–H15 2.76, 1.20, 1.08